Easiest reactions found, calculated (electronic energies, gas phase; relative to separate molecules; products apart, ions in contact)

# Br.N#C/C=C\C(F)(F)F
- N#CCC(Br)C(F)(F)F: barrier 46.9 ± 0.6 kcal/mol, ΔE = -21.0 ± 0.7 kcal/mol


# Br.CC(=O)N/C=C\C#N
- CC(=O)N/C=C\C(=N)Br: barrier 14.4 ± 0.6 kcal/mol, ΔE = -3.1 ± 0.7 kcal/mol
- CC(=O)NC(Br)CC#N: barrier 22.8 ± 0.7 kcal/mol, ΔE = -13.6 ± 0.7 kcal/mol
- CC(=O)NCC(Br)C#N: barrier 52.2 ± 2.1 kcal/mol, ΔE = -9.6 ± 0.7 kcal/mol
- CC(=O)N/C=C\C=N/Br: barrier 65.4 ± 0.6 kcal/mol, ΔE = +18.7 ± 0.6 kcal/mol


# Cl.N#C/C=C/c1ccc(N)cc1
- N=C(Cl)/C=C/c1ccc(N)cc1: barrier 32.4 ± 0.8 kcal/mol, ΔE = -3.7 ± 0.8 kcal/mol
- N#C/C=C/C1=CCC(N)(Cl)C=C1: barrier 32.7 ± 0.8 kcal/mol, ΔE = +15.0 ± 0.8 kcal/mol
- N=C=CC(Cl)c1ccc(N)cc1: barrier 35.5 ± 0.9 kcal/mol, ΔE = +14.1 ± 0.9 kcal/mol
- N#C/C=C/[C@@H]1C=CC(N)=C[C@H]1Cl: barrier 41.1 ± 0.8 kcal/mol, ΔE = +19.0 ± 0.8 kcal/mol
- N#C/C=C/C1=CC=C(N)C(Cl)C1: barrier 46.2 ± 0.8 kcal/mol, ΔE = +10.0 ± 0.8 kcal/mol
- N#CC(Cl)Cc1ccc(N)cc1: barrier 52.3 ± 0.8 kcal/mol, ΔE = -9.0 ± 0.9 kcal/mol
- N#CC(Cl)/C=C1\C=CC(N)=CC1: barrier 58.0 ± 0.8 kcal/mol, ΔE = +24.0 ± 0.8 kcal/mol


# Cl.N#C/C=C/CF
- N=C(Cl)/C=C/CF: barrier 37.8 ± 0.5 kcal/mol, ΔE = -4.7 ± 0.5 kcal/mol
- N=C=CC(Cl)CF: barrier 42.8 ± 0.5 kcal/mol, ΔE = +8.3 ± 0.5 kcal/mol
- N#CCC(Cl)CF: barrier 46.8 ± 0.5 kcal/mol, ΔE = -17.4 ± 0.5 kcal/mol
- N#CC(Cl)CCF: barrier 50.9 ± 0.5 kcal/mol, ΔE = -13.7 ± 0.5 kcal/mol


# Cl.N#C/C=C/[N+](=O)[O-]
- N#C/C=C/[N+](=O)O.[Cl-]: barrier 33.3 ± 0.6 kcal/mol, ΔE = +32.4 ± 0.6 kcal/mol
- N#C/C=C/Cl.O=NO: barrier 45.6 ± 0.6 kcal/mol, ΔE = -3.6 ± 0.6 kcal/mol


# Cl.N#C/C=C\[N+](=O)[O-]
- N#CC(Cl)/C=[N+](/[O-])O: barrier 22.6 ± 0.6 kcal/mol, ΔE = -2.8 ± 0.6 kcal/mol
- N#C/C=C\[N+](=O)O.[Cl-]: barrier 31.2 ± 0.6 kcal/mol, ΔE = +29.5 ± 0.6 kcal/mol
- N=C=CC(Cl)[N+](=O)[O-]: barrier 46.7 ± 0.6 kcal/mol, ΔE = +5.3 ± 0.6 kcal/mol
- N#CC(Cl)C[N+](=O)[O-]: barrier 51.6 ± 0.6 kcal/mol, ΔE = -16.2 ± 0.6 kcal/mol
- N#CCC(Cl)[N+](=O)[O-]: barrier 54.0 ± 0.6 kcal/mol, ΔE = -17.9 ± 0.6 kcal/mol


# C#CC/C=C\C#N.Cl
- C=C(Cl)C/C=C\C#N: barrier 39.0 ± 0.6 kcal/mol, ΔE = -32.1 ± 0.6 kcal/mol
- C#CCC(Cl)C=C=N: barrier 43.1 ± 0.6 kcal/mol, ΔE = +8.3 ± 0.6 kcal/mol
- C#CCC(Cl)CC#N: barrier 43.4 ± 0.6 kcal/mol, ΔE = -16.8 ± 0.6 kcal/mol
- C#CCCC(Cl)C#N: barrier 51.4 ± 0.6 kcal/mol, ΔE = -13.6 ± 0.6 kcal/mol


# Cl.N#C/C=C\[SiH3]
- N=C(Cl)/C=C\[SiH3]: barrier 34.8 ± 0.5 kcal/mol, ΔE = -5.6 ± 0.4 kcal/mol
- N=C=CC([SiH3])Cl: barrier 39.9 ± 0.5 kcal/mol, ΔE = +9.3 ± 0.4 kcal/mol
- N#CCC([SiH3])Cl: barrier 43.4 ± 0.4 kcal/mol, ΔE = -15.4 ± 0.4 kcal/mol
- N#CC(Cl)C[SiH3]: barrier 46.8 ± 0.4 kcal/mol, ΔE = -13.2 ± 0.4 kcal/mol


# Cl.N#C/C=C\CF
- N=C=CC(Cl)CF: barrier 42.5 ± 0.5 kcal/mol, ΔE = +7.4 ± 0.5 kcal/mol
- N#CCC(Cl)CF: barrier 44.3 ± 0.5 kcal/mol, ΔE = -18.2 ± 0.5 kcal/mol
- N#CC(Cl)CCF: barrier 50.2 ± 0.5 kcal/mol, ΔE = -14.6 ± 0.5 kcal/mol


# Cl.N#C/C=C/C1CCC1
- N=C(Cl)/C=C/C1CCC1: barrier 33.6 ± 0.6 kcal/mol, ΔE = -5.1 ± 0.6 kcal/mol
- N#CCC(Cl)C1CCC1: barrier 39.7 ± 0.6 kcal/mol, ΔE = -17.6 ± 0.6 kcal/mol
- N#CC(Cl)CC1CCC1: barrier 50.6 ± 0.6 kcal/mol, ΔE = -11.7 ± 0.6 kcal/mol
- ClN=C=CCC1CCC1: barrier 62.2 ± 2.1 kcal/mol, ΔE = +35.7 ± 0.6 kcal/mol
- CC(/C=C/C#N)CCCl: barrier 68.9 ± 0.6 kcal/mol, ΔE = -21.9 ± 0.6 kcal/mol


# Cl.N#C/C=C\C(F)F
- N=C(Cl)/C=C\C(F)F: barrier 40.2 ± 0.6 kcal/mol, ΔE = -3.3 ± 0.6 kcal/mol
- N=C=CC(Cl)C(F)F: barrier 44.8 ± 0.6 kcal/mol, ΔE = +7.0 ± 0.6 kcal/mol
- N#CCC(Cl)C(F)F: barrier 50.8 ± 0.6 kcal/mol, ΔE = -18.0 ± 0.6 kcal/mol
- N#CC(Cl)CC(F)F: barrier 51.0 ± 0.6 kcal/mol, ΔE = -15.3 ± 0.6 kcal/mol


# Cl.N#C/C=C/[SiH3]
- N=C=CC([SiH3])Cl: barrier 39.9 ± 0.4 kcal/mol, ΔE = +10.0 ± 0.4 kcal/mol
- N#CCC([SiH3])Cl: barrier 44.3 ± 0.4 kcal/mol, ΔE = -14.7 ± 0.4 kcal/mol
- N#CC(Cl)C[SiH3]: barrier 46.5 ± 0.4 kcal/mol, ΔE = -12.5 ± 0.4 kcal/mol